[1,3] shift of a group, calculated (electronic energies, gas phase; closed-shell steps only)

barrier in kJ/mol
[SiH-]=[N+]1[C@@H](Cl)[Si@H]1S → S[SiH]1C=[N+]1[SiH-]Cl: 64 ± 2
C/C=C(/C)P(C)C(=O)[SiH3] → C/P=C(\C)C(C)C(=O)[SiH3]: 159 ± 3
C=C1CC1(O)N=O → O=NCC1=C(O)C1: 174 ± 2
B[C@@]1(C=C)O[C@@]1(C)CC → BC1=CCOC1(C)CC: 185 ± 9
CCC#CNS → CCC(S)=C=N: 191 ± 9
CC1(SN)OC(C#N)=C1Cl → CC1=C(Cl)C(C#N)(SN)O1: 198 ± 3
N=CC(=S)C(Cl)=C=O → N=CC(=O)C(Cl)=C=S: 214 ± 2
C=C([C@@](C)(N)CC)[C@@]1(C)CN1 → CCC(C)(N)C1=C(C)CNC1: 227 ± 9
CSC1(C)CNC(F)=CCO1 → C=C[C@@]1(F)NC[C@](C)(SC)O1: 229 ± 3
CC(Br)(C#N)CO → CC(=C=NBr)CO: 244 ± 10
[O-]CC1CC1 → [CH-]1CCOC1: 250 ± 1
CC=C=C=C(N)SC → CC=C=C(C)C(N)=S: 261 ± 2
CC#COC(C)(C)CC → CCC(C)(C)C(C)=C=O: 261 ± 8
C/C(O)=C(/ON)SC(C)C → CC(C)C(C)(O)C(=S)ON: 295 ± 9
C/C=C1/COCOC1Cl → CC1OCOC/C1=C\Cl: 317 ± 9
C=C(N)N(C(C)C)C(C)C → CC(C)C/C(N)=N/C(C)C: 321 ± 3
C/C=C1/COCOC1Cl → C=C1[C@H](C)OCO[C@@H]1Cl: 325 ± 9
Cc1ccc(C[O-])cc1 → CC1=C/C=[C-]/CO/C=C\1: 423 ± 2